Calculated reactions, lowest barriers found (gas phase, electronic energies; relative to separate molecules; from a machine-learned potential, ±0.9 kcal/mol)

**C=CNC(C(=O)O)c1ccc(OC)cc1**

| product | barrier (kcal/mol) | reaction energy (kcal/mol) |
|---|---|---|
| COC1=CC(CC=N)/C(=C/C(=O)O)C=C1 | 50 | +18 |

---

**C#[N+][O-].COc1ccc(C2=CC(=O)C=CC2=O)cc1**

| product | barrier (kcal/mol) | reaction energy (kcal/mol) |
|---|---|---|
| COc1ccc([C@]23ON=C[C@H]2C(=O)C=CC3=O)cc1 | 9 | -34 |

---

**O=C1C=CC(=O)C(C2CC2)=C1.[SiH4]**

| product | barrier (kcal/mol) | reaction energy (kcal/mol) |
|---|---|---|
| O=C1C=CC(O[SiH3])C=C1C1CC1 | 40 | -34 |
| O=C1C=CC(O[SiH3])=C(C2CC2)C1 | 60 | -38 |
| O=C1C=CC(O[SiH3])=CC1C1CC1 | 62 | -35 |
| O=C1CC=C(O[SiH3])C=C1C1CC1 | 63 | -38 |